Reactions found by calculation (electronic energies, gas phase; reactants and products apart; closed-shell steps only; from a machine-learned potential)

C(=[O:2])[O:3][OH:4].Cl[SiH3:1] → C([OH:2])=[O:3].Cl[SiH2:1][OH:4] (exchange): broken Si1–H5, O3–O4, O4–H6; formed Si1–O4, H5–O4, O2–H6; ΔE -103.7 ± 0.4 kcal/mol, Ea = 18.0 ± 0.4 kcal/mol

O=CO[OH:3].[SiH3:1][Cl:2] → O=CO[O:3][SiH3:1].[ClH:2] (exchange): broken Si1–Cl2, O3–H4; formed Si1–O3, Cl2–H4; ΔE +7.2 ± 0.4 kcal/mol, Ea = 29.2 ± 0.4 kcal/mol

C(=[O:3])[O:4][OH:5].[SiH3:1][Cl:2] → C([OH:3])=[O:4].[SiH3:1][O:5][Cl:2] (exchange): broken Si1–Cl2, O4–O5, O5–H6; formed Si1–O5, Cl2–O5, O3–H6; ΔE -17.3 ± 0.4 kcal/mol, Ea = 32.0 ± 0.4 kcal/mol

Cl[SiH3:1].OO[CH:3]=[O:2] → OO[CH2:3][O:2][SiH2:1]Cl (addition): broken Si1–H4; formed Si1–O2, H4–C3; ΔE -33.2 ± 0.4 kcal/mol, Ea = 32.2 ± 0.4 kcal/mol

Cl[SiH3:1].O=CO[OH:2] → O=CO[O:2][SiH2:1]Cl.[H:3][H:4] (exchange): broken Si1–H3, O2–H4; formed Si1–O2, H3–H4; ΔE -13.7 ± 0.4 kcal/mol, Ea = 36.6 ± 0.4 kcal/mol

CC(C)(C)[SiH2:1]Cl.CC[OH:2] → CC[O:2][SiH:1](Cl)C(C)(C)C.[H:3][H:4] (exchange): broken Si1–H3, O2–H4; formed Si1–O2, H3–H4; ΔE -23.5 ± 0.6 kcal/mol, Ea = 29.8 ± 0.6 kcal/mol

CC[OH:3].C[C:2](C)(C)[SiH2:1]Cl → CC[O:3][SiH2:1]Cl.C[CH:2](C)C (exchange): broken Si1–C2, O3–H4; formed Si1–O3, C2–H4; ΔE -27.2 ± 0.6 kcal/mol, Ea = 47.7 ± 0.7 kcal/mol

CC(C)(C)[SiH2:1][Cl:2].C[CH2:3][OH:4] → CC(C)(C)[SiH2:1][OH:4].C[CH2:3][Cl:2] (exchange): broken Si1–Cl2, C3–O4; formed Si1–O4, Cl2–C3; ΔE -3.8 ± 0.6 kcal/mol, Ea = 63.5 ± 0.7 kcal/mol

CC(C)(C)[SiH2:1]Cl.C[CH2:2][OH:3] → CC(C)(C)[SiH:1](Cl)[OH:3].C[CH3:2] (exchange): broken Si1–H4, C2–O3; formed Si1–O3, H4–C2; ΔE -46.7 ± 0.6 kcal/mol, Ea = 64.7 ± 0.6 kcal/mol

N[SiH2:1][Cl:2].[N-]=[N+:4]=[CH2:3] → N#[N:4].N[SiH2:1][CH2:3][Cl:2] (exchange): broken Si1–Cl2, C3–N4; formed Si1–C3, Cl2–C3; ΔE -37.1 ± 0.4 kcal/mol, Ea = 25.4 ± 0.4 kcal/mol

N[SiH2:1]Cl.[N-]=[N+:3]=[CH2:2] → N#[N:3].N[SiH:1](Cl)[CH3:2] (exchange): broken Si1–H4, C2–N3; formed Si1–C2, H4–C2; ΔE -83.4 ± 0.4 kcal/mol, Ea = 32.3 ± 0.4 kcal/mol

CC([CH2:2][SiH2:1]Cl)=[O:3].[N+](#[CH:4])[O-:5] → CC(=[CH2:2])[O:3]/[CH:4]=N\[O:5][SiH2:1]Cl (two become one): broken Si1–C2; formed Si1–O5, O3–C4; ΔE -32.9 ± 0.6 kcal/mol, Ea = 9.7 ± 0.6 kcal/mol

C[C:1](C[SiH2]Cl)=[O:2].[N+](#[CH:3])[O-:4] → C[C:1]1(C[SiH2]Cl)[O:2][CH:3]=N[O:4]1 ([3+2] cycloaddition): formed C1–O4, O2–C3; ΔE -33.9 ± 0.6 kcal/mol, Ea = 17.1 ± 0.6 kcal/mol

CC(=O)C[SiH2:1]Cl.[N+](#[CH:2])[O-:3] → CC(=O)C[SiH:1](Cl)[O:3]N=[CH2:2] (addition): broken Si1–H4; formed Si1–O3, H4–C2; ΔE -62.2 ± 0.6 kcal/mol, Ea = 20.0 ± 0.7 kcal/mol

CC(=O)C[SiH2:1][Cl:2].[N+](#[CH:3])[O-:4] → CC(=O)C[SiH2:1][O:4]/N=[CH:3]\[Cl:2] (two become one): broken Si1–Cl2; formed Si1–O4, Cl2–C3; ΔE -22.8 ± 0.6 kcal/mol, Ea = 27.9 ± 0.6 kcal/mol

C#[N+:3][O-:4].CC(=O)[CH2:2][SiH2:1]Cl → C#[N:3].CC(=O)[CH2:2][O:4][SiH2:1]Cl (exchange): broken Si1–C2, N3–O4; formed Si1–O4, C2–O4; ΔE -68.5 ± 0.6 kcal/mol, Ea = 49.8 ± 0.7 kcal/mol

C=[C:1]=C1C[CH2:2][CH2:3][O:4]1 → C=[CH:1]C(C[CH:2]=[CH2:3])=[O:4] (rearrangement): broken C2–H5, C3–O4; formed C1–H5; ΔE -16.6 ± 0.3 kcal/mol, Ea = 64.1 ± 2.0 kcal/mol

C=[C:1]=C1CC[CH2:2]O1 → C=[CH:1][C-]1CC[CH:2]=[O+]1 ([1,4] hydrogen shift): broken C2–H3; formed C1–H3; ΔE +22.7 ± 2.0 kcal/mol, Ea = 76.5 ± 0.3 kcal/mol

C=[C:1]=[C:2]1C[CH2:3]CO1 → C=[CH:1][C@:2]12C[C@H:3]1CO2 (rearrangement): broken C3–H4; formed C1–H4, C2–C3; ΔE +17.0 ± 0.3 kcal/mol, Ea = 87.0 ± 2.0 kcal/mol

C[C:1]([SiH2]Cl)=[O:2].N[NH2:3] → C[C:1]([SiH2]Cl)([OH:2])[NH:3]N (addition): broken N3–H4; formed C1–N3, O2–H4; ΔE -17.2 ± 0.5 kcal/mol, Ea = 25.0 ± 0.5 kcal/mol

C[C:2]([SiH2:1]Cl)=[O:3].N[NH2:4] → C[C:2]([SiH-:1]Cl)([OH:3])[NH2+:4]N (addition): broken Si1–H5; formed C2–N4, O3–H5; ΔE +15.9 ± 0.5 kcal/mol, Ea = 44.4 ± 0.5 kcal/mol